Easiest reactions found, calculated (gas phase, electronic energies; relative to the pair in contact; products in contact)

reaction, barrier, reaction energy (kcal/mol)
CSC(=O)Cc1cccs1.[Cl-]>>CS/C([O-])=C/c1cccs1.Cl,22.3 ± 0.8,19.8 ± 0.8
CSC(=O)Cc1cccs1.[Cl-]>>Cl.[CH2-]SC(=O)Cc1cccs1,54.5 ± 0.8,51.7 ± 0.8
C[N+](=O)[O-].N#C[S-]>>CSC#N.O=N[O-],33.2 ± 0.5,16.1 ± 0.5
C[N+](=O)[O-].N#C[S-]>>CN=C=S.O=N[O-],35.0 ± 0.5,17.3 ± 0.5
C=C[O-].CC#CC1C=CCC1>>C=CO.C[C-]=C=C1C=CCC1,13.2 ± 0.5,11.7 ± 0.5
C=C[O-].CC#CC1C=CCC1>>CC=O.C[C-]=C=C1C=CCC1,19.2 ± 0.5,9.6 ± 0.4
C=C[O-].CC#CC1C=CCC1>>C=CO/C(=[C-]\C)C1C=CCC1,23.0 ± 0.5,20.5 ± 0.5
C=C[O-].CC#CC1C=CCC1>>C=COC1C=CCC1.[C-]#CC,49.2 ± 0.4,34.8 ± 0.6
C=C[O-].CC#CC1C=CCC1>>C=COC(/C=C/C#CC)C[CH2-],62.0 ± 0.7,56.3 ± 2.1
C=C[O-].CC#CC1C=CCC1>>C=CO[C@H](C=C)[C@@H]([CH2-])C#CC,66.7 ± 0.6,57.7 ± 0.5
CC#[O+].FCC1C=CCC1>>C1=CCCC[CH+]1.CC(=O)F,12.0 ± 0.7,-19.3 ± 0.7
CC#[O+].FCC1C=CCC1>>C/C=[O+]/C1C=C(CF)CC1,13.3 ± 0.7,-8.3 ± 0.7
CC#[O+].FCC1C=CCC1>>C=C=[O+][C@H]1CC[C@H](CF)C1,30.4 ± 0.7,20.3 ± 0.7
C1=CC(C2CC2)CC1.CC#[O+]>>CC(=[OH+])[C@H]1C=CC[C@H]1C1CC1,2.5 ± 0.4,-21.8 ± 0.4
CC#[O+].N#CCC1C=CCC1>>CC(=[OH+])[C@H]1C=CC[C@@H]1CC#N,2.7 ± 0.8,-29.3 ± 0.8